Calculated reaction path (gas phase, electronic energies; ±0.03 eV)

N[C@@]1(N2C[C@@H]2O)OC=C(Br)O1 → [NH2+]=C(O/C=C(\[O-])Br)N1CC1O (ring opening)

18
reactant, positions in Å
N -0.342 1.931 -0.859
C 0.067 0.879 -0.025
N 0.657 -0.143 -0.832
C 0.757 -1.510 -0.292
C -0.188 -1.176 -1.379
O 0.006 -1.510 -2.706
O 1.020 1.339 0.923
C 0.616 0.910 2.166
C -0.585 0.353 2.078
Br -1.676 -0.393 3.370
O -1.044 0.364 0.790
H -0.704 1.594 -1.737
H -1.010 2.532 -0.399
H 1.689 -2.003 -0.523
H 0.339 -1.704 0.687
H -1.241 -1.158 -1.135
H 0.905 -1.254 -2.935
H 1.263 1.093 3.001

18
transition state, 0.41 eV above the reactant
N -0.416 1.798 -0.466
C 0.321 0.759 -0.024
N 0.820 -0.098 -0.964
C 1.040 -1.508 -0.626
C -0.026 -1.113 -1.575
O 0.041 -1.277 -2.937
O 1.077 0.941 1.055
C 0.253 1.061 2.209
C -0.847 0.296 2.064
Br -2.082 0.115 3.496
O -1.084 -0.283 0.944
H -1.046 1.590 -1.223
H -0.810 2.361 0.272
H 1.968 -1.907 -1.011
H 0.737 -1.819 0.363
H -1.044 -1.158 -1.219
H 0.955 -1.187 -3.215
H 0.674 1.576 3.047

18
product, 0.24 eV relative to the reactant
N -0.501 1.648 -0.333
C 0.413 0.753 -0.044
N 0.989 0.041 -1.052
C 1.379 -1.356 -0.795
C 0.205 -1.064 -1.640
O 0.172 -1.172 -3.002
O 0.847 0.568 1.154
C -0.083 0.965 2.196
C -1.235 0.214 2.134
Br -2.385 0.545 3.714
O -1.636 -0.511 1.233
H -0.851 1.712 -1.271
H -0.984 2.066 0.452
H 2.312 -1.634 -1.263
H 1.203 -1.736 0.202
H -0.773 -1.216 -1.203
H 1.058 -1.057 -3.352
H 0.396 1.379 3.060

Bond lengths, start to saddle to product (Å; atoms in order): C2-O11 1.47, 2.00, 2.73


C/C(NOS)=C(/S)OC=O → CC(=N)C(S)(OC=O)[SH]=O ([2,3] sigmatropic shift)

17
reactant, positions in Å
C 0.444 1.107 1.364
C -0.340 0.293 0.387
N -1.733 0.342 0.552
O -2.118 -0.113 1.867
S -1.893 -1.749 2.120
C 0.206 -0.379 -0.639
S -0.665 -1.489 -1.685
O 1.592 -0.287 -0.825
C 1.998 0.315 -1.961
O 1.281 0.808 -2.783
H 0.231 2.165 1.206
H 0.132 0.864 2.379
H 1.508 0.933 1.260
H -2.198 -0.271 -0.112
H -0.578 -1.737 2.407
H -0.586 -0.737 -2.792
H 3.088 0.279 -2.010

17
transition state, 0.31 eV above the reactant
C 0.422 1.356 1.254
C -0.455 0.558 0.340
N -1.792 0.703 0.539
O -2.121 -0.504 1.876
S -1.318 -1.843 1.735
C 0.038 -0.367 -0.537
S -0.946 -1.421 -1.548
O 1.421 -0.498 -0.645
C 1.983 -0.137 -1.822
O 1.407 0.357 -2.745
H 0.200 2.414 1.132
H 0.184 1.093 2.286
H 1.478 1.182 1.076
H -2.300 0.154 -0.154
H -0.186 -1.570 2.425
H -0.691 -0.774 -2.696
H 3.050 -0.363 -1.785

17
product, -1.21 eV relative to the reactant
C 0.553 1.591 0.725
C -0.555 0.761 0.143
N -1.695 1.280 -0.060
O -2.179 -1.142 1.878
S -0.849 -1.633 1.495
C -0.285 -0.722 -0.052
S -1.216 -1.516 -1.371
O 1.104 -1.063 -0.038
C 1.849 -0.660 -1.089
O 1.460 0.017 -1.994
H 0.135 2.545 1.028
H 1.014 1.106 1.586
H 1.333 1.765 -0.016
H -2.350 0.590 -0.432
H 0.089 -0.923 2.203
H -0.902 -0.608 -2.301
H 2.864 -1.047 -0.973

Changing bonds at start, saddle and product (Å; atoms numbered as listed): N3-O4 1.44, 1.83, 3.14; S5-C6 3.73, 3.03, 1.88